Loss of methanol: 6 computed examples (gas phase, no zero-point energy; products apart; closed-shell steps only; ±0.6 kcal/mol)

reaction energy, barrier in kcal/mol
CO/C(O)=C/CC(C)S → CC(S)CC=C=O.CO: +17, 47
CC[C@H](C)[C@@](N)(Cl)OC → CCC(C)C(=N)Cl.CO: +14, 58
CO[C@](NO)(ON)[C@@H](C)Cl → CC(Cl)/C(=N/O)ON.CO: +12, 60
CCN(OC)C(C)SC → CC/N=C(\C)SC.CO: -24, 65
COC(C)C(=N)CN → C=CC(=N)CN.CO: +19, 72
C=C(CO)NC(N)=O → C=C=NC(N)=O.CO: +39, 124